Easiest reactions found, calculated (electronic energies, gas phase; products apart; ±0.6 kcal/mol)

Reactions of C/C(CBr)=C(\C)N=O

| product | barrier (kcal/mol) | reaction energy (kcal/mol) | kind |
|---|---|---|---|
| CC(=N/O)/C(C)=C/Br | 25.0 | -9.9 | [1,5] hydrogen shift |
| Br.Cc1conc1C | 32.0 | -24.5 | loss of hydrogen bromide |